Substituent effects on [R]COCOC with phosphaethene, calculated (electronic energies, gas phase; relative to separate molecules; closed-shell steps only; lowest routes found; ±0.7 kcal/mol)

R = tert-butyl: C=P.COCOCC(C)(C)C → COCCPOCC(C)(C)C

| R | barrier (kcal/mol) | reaction energy (kcal/mol) |
|---|---|---|
| tert-butyl | 51.1 | -40.1 |
| 2-furyl | 51.1 | -35.7 |
| isopropyl | 53.8 | -38.7 |
| H | 55.7 | -36.2 |
| methoxy | 56.4 | -35.8 |